Loss of hydrogen bromide, calculated barrier (electronic energies, gas phase; closed-shell steps only; from a machine-learned potential, ±0.6 kcal/mol)

(barrier; kcal/mol)
CO[C@H]1CC[C@]1(F)Br → Br.COC1=C(F)CC1: 56.7
CPCC(C)(N)Br → Br.CP/C=C(\C)N: 68.8
CC1(Br)CCC(=C=S)C1=O → Br.C=C1CCC(=C=S)C1=O: 50.6
CC1N=C1NC(=O)Br → Br.CC1N=C1N=C=O: 39.2
N=CCC(=O)C(O)Br → Br.N=CCC(=O)C=O: 43.1
COC(Br)/C(=C\[SiH3])SC → Br.CO/C=C(/C=[SiH2])SC: 43.4